Computed barriers and reaction energies (electronic energies, gas phase; reactants and products apart; ±2 kJ/mol)

reactant: C[BH2:3].SC=[C:1]=[CH2:2]
product: C/[BH-:3]=[C:1](\C=[SH+])[CH3:2]
bonds: broken B3-H4; formed C1-B3, C2-H4
barrier: -15 kJ/mol
reaction energy: -226 kJ/mol

reactant: SC=[C:1]=[CH2:2].[CH3:3][BH2:4]
product: S/C=[C:1](\[CH2:2][BH2:4])[CH3:3]
bonds: broken C3-B4; formed C1-C3, C2-B4
barrier: 56 kJ/mol
reaction energy: -164 kJ/mol

reactant: C[BH2:3].FCC=[C:1]=[CH2:2]
product: C[BH:3][CH2:2]/[CH:1]=C\CF
bonds: broken B3-H4; formed C1-H4, C2-B3
barrier: -12 kJ/mol
reaction energy: -189 kJ/mol

reactant: C[BH2:3].FCC=[C:1]=[CH2:2]
product: C[BH:3]/[C:1](=C/CF)[CH3:2]
bonds: broken B3-H4; formed C1-B3, C2-H4
barrier: -11 kJ/mol
reaction energy: -207 kJ/mol

reactant: C=[C:2]=[CH:1]CF.C[BH2:3]
product: C=[C:2]([CH2:1]CF)[BH:3]C
bonds: broken B3-H4; formed C1-H4, C2-B3
barrier: -2 kJ/mol
reaction energy: -206 kJ/mol

reactant: C=[C:2]=[CH:1]CF.[CH3:3][BH2:4]
product: C=[C:2]([CH:1](CF)[BH2:4])[CH3:3]
bonds: broken C3-B4; formed C1-B4, C2-C3
barrier: 62 kJ/mol
reaction energy: -158 kJ/mol

reactant: C=[C:2]=[CH:1]CF.[CH3:3][BH2:4]
product: C=[C:2]([CH:1](CF)[CH3:3])[BH2:4]
bonds: broken C3-B4; formed C1-C3, C2-B4
barrier: 77 kJ/mol
reaction energy: -161 kJ/mol

reactant: C=[C:2]=[CH:1]CC(O)=[O:3].C[BH2:4]
product: C=[CH:2][CH:1]1CC(=[OH+])[O:3][BH-:4]1C
bonds: broken B4-H5; formed C1-B4, C2-H5, O3-B4
barrier: -21 kJ/mol
reaction energy: -223 kJ/mol

reactant: C=[C:1]=C[CH2:2][C:3](=O)[OH:4].C[BH2:5]
product: C=[C:1](C=[CH2:2])[BH:5]C.O=[C:3]=[O:4].[H:6][H:7]
bonds: broken C2-C3, O4-H6, B5-H7; formed C1-B5, H6-H7
barrier: 139 kJ/mol
reaction energy: -78 kJ/mol

reactant: C=C=CC[C:1](O)=[O:2].C[BH2:3]
product: C=C=CC[C:1](O)([OH:2])[BH:3]C
bonds: broken B3-H4; formed C1-B3, O2-H4
barrier: 300 kJ/mol
reaction energy: -13 kJ/mol

reactant: C[BH2:3].FC(F)C=[C:1]=[CH2:2]
product: C[BH:3]/[C:1](=C\C(F)F)[CH3:2]
bonds: broken B3-H4; formed C1-B3, C2-H4
barrier: -13 kJ/mol
reaction energy: -204 kJ/mol

reactant: C[BH2:3].FC(F)C=[C:1]=[CH2:2]
product: C[BH:3][CH2:2]/[CH:1]=C\C(F)F
bonds: broken B3-H4; formed C1-H4, C2-B3
barrier: -8 kJ/mol
reaction energy: -189 kJ/mol

reactant: C=[C:2]=[CH:1]C(F)F.[CH3:3][BH2:4]
product: C=[C:2]([CH:1](C(F)F)[BH2:4])[CH3:3]
bonds: broken C3-B4; formed C1-B4, C2-C3
barrier: 53 kJ/mol
reaction energy: -166 kJ/mol

reactant: FC(F)C=[C:1]=[CH2:2].[CH3:3][BH2:4]
product: FC(F)/C=[C:1](\[CH2:2][BH2:4])[CH3:3]
bonds: broken C3-B4; formed C1-C3, C2-B4
barrier: 65 kJ/mol
reaction energy: -152 kJ/mol